Computed reactions, easiest found (gas phase, no zero-point energy; products apart; closed-shell steps only)

Reactant: CC(C)[C@H](OO)[C@H](C)N
Product: CC(C)C(=O)C(C)N.O
Reaction energy: -61 ± 1 kcal/mol
Barrier: 48 ± 2 kcal/mol

Reactant: CC(C)[C@H](OO)[C@H](C)N
Product: C.CC(C)C(C=N)OO
Reaction energy: +18 ± 1 kcal/mol
Barrier: 86 ± 2 kcal/mol